Calculated reactions, lowest barriers found (gas phase, electronic energies; reactants and products apart; closed-shell steps only; from a machine-learned potential)

C#CN(C)SSCCl
1. CN1[C]CC(Cl)SS1; barrier 225 ± 2 kJ/mol, ΔE = -17 ± 2 kJ/mol
CN1C=CN1Cl.C[C@]1(N)C[C@@H]1F
1. CC(=N)C(F)CN1C=CN1C.Cl; barrier 175 ± 4 kJ/mol, ΔE = -179 ± 4 kJ/mol
CCC1=CC[SiH](Cl)CC1
1. CC[C@@]12CC[Si@]1(Cl)CC2; barrier 278 ± 9 kJ/mol, ΔE = 75 ± 3 kJ/mol
2. C=C/C(=C\C[SiH2]Cl)CC; barrier 292 ± 3 kJ/mol, ΔE = 104 ± 3 kJ/mol
3. Cl[SiH]1CCC2(CC1)CC2; barrier 360 ± 9 kJ/mol, ΔE = 28 ± 3 kJ/mol
4. C=C(/C=C\[SiH](C)Cl)CC; barrier 388 ± 9 kJ/mol, ΔE = 66 ± 3 kJ/mol
N=C=CC1NC1=O
1. N=C1C=CC(=N)O1; barrier 59 ± 2 kJ/mol, ΔE = -219 ± 2 kJ/mol
2. N=C=CC1OC1=N; barrier 73 ± 2 kJ/mol, ΔE = 11 ± 2 kJ/mol
3. N=C=CC=N.[C-]#[O+]; barrier 146 ± 2 kJ/mol, ΔE = -82 ± 2 kJ/mol
4. N#C/C=C/C(N)=O; barrier 166 ± 2 kJ/mol, ΔE = -251 ± 2 kJ/mol
CCC(=C=S)C(C)(S)C=O
1. CCC1=C(C)C(S)OC1=S; barrier 83 ± 3 kJ/mol, ΔE = -115 ± 3 kJ/mol
2. CC[C@]1(C=S)S[C@@]1(C)C=O; barrier 149 ± 9 kJ/mol, ΔE = -27 ± 3 kJ/mol
3. CC[C@]1([C]S)S[C@@]1(C)C=O; barrier 173 ± 3 kJ/mol, ΔE = 144 ± 3 kJ/mol
4. C/C=C1\C(=S)[C@H](O)[C@@]1(C)S; barrier 251 ± 9 kJ/mol, ΔE = 10 ± 3 kJ/mol
5. C/C=C1\C(=S)OCC1(C)S; barrier 288 ± 3 kJ/mol, ΔE = -74 ± 3 kJ/mol
C=C(CC)C1=NC1O
1. C=C(CC)C(=N)C=O; barrier 135 ± 9 kJ/mol, ΔE = -98 ± 2 kJ/mol
2. CCC(C)=C=NC=O; barrier 179 ± 2 kJ/mol, ΔE = -73 ± 2 kJ/mol
3. CC/C(CO)=C1C=N/1; barrier 336 ± 2 kJ/mol, ΔE = 92 ± 2 kJ/mol
4. CC/C(C)=C1N=C\1O; barrier 366 ± 2 kJ/mol, ΔE = 35 ± 2 kJ/mol